Calculated reactions, lowest barriers found (gas phase, electronic energies; products apart; closed-shell steps only; ±0.6 kcal/mol)

CC[C@@H](NN)[C@@H](C)OC
  C=CC(CC)NN.CO   activation energy 68 kcal/mol, ΔE = 20 kcal/mol
  C/C=C(\CC)NN.CO   activation energy 76 kcal/mol, ΔE = 15 kcal/mol